[R]C=O with isoprene ([4+2] cycloaddition): calculated barriers for 8 substituents R (gas phase, no zero-point energy; relative to separate molecules; lowest routes found; from a machine-learned potential, ±1.7 kJ/mol)

R = 2-oxopropyl: C=CC(=C)C.CC(=O)CC=O → CC(=O)CC1CC(C)=CCO1

barrier, reaction energy (kJ/mol)
R = methoxymethyl, 103, -113
R = amino, 172, -47
R = methoxy, 163, -43
R = hydroxymethyl, 114, -109
R = carboxy, 83, -121
R = methyl, 113, -105
R = 2-oxopropyl, 101, -115
R = isopropenyl, 118, -86